Easiest reactions found, calculated (electronic energies, gas phase; relative to separate molecules; ±0.8 kcal/mol)

{"reactant": "CC(CN)SO.O=C1NCC1F", "reactions_kcal_mol": [{"product": "C[C@H](CNC(=O)[C@H](F)CN)SO", "reaction_energy": -32.2, "barrier": 35.5}, {"product": "C[C@H](CN)SO[C@]1(O)NC[C@@H]1F", "reaction_energy": 2.5, "barrier": 39.8, "type": "addition"}]}